Calculated relative energies of isomers, kcal/mol (gas phase, electronic energies; best shapes found; ±0.6 kcal/mol)

Cc1cc(ON)co1  0.0
C=C/C=C(\C=O)ON  14.3
C=C=C/C(=C\O)ON  36.7

C/C(=N/O)C(=O)CO  0.0
C=C(NO)C(=O)CO  10.7
CC1=NOC1(O)CO  11.9
C[C@@H]1C(=O)[C@H](O)N1O  12.8
CC(N=O)C(=O)CO  16.1

C[C@@H]1[C@H]2CC[C@]1(N)CC2  0.0
C=CC1(N)CCCCC1  10.9
C=CC(=N)CCCCC  23.0
C=CCCC/C(N)=C\C  27.7

C=CC(C=O)C=C=CBr  0.0
BrC1=C=COC/C=C/C1  20.0
C=C[C@@H]1CO[C@@H]1C#CBr  25.9